Calculated start, saddle point and product (gas phase, no zero-point energy; from a machine-learned potential, ±1.4 kcal/mol)

COC#CSC(F)=C=S → COC1=C2SC(F)=C2S1

Reactant (Å):
C -0.45 1.39 2.21
O -1.09 1.44 0.92
C -0.99 0.34 0.25
C -0.91 -0.69 -0.38
S -0.85 -2.11 -1.27
C 0.69 -1.88 -2.10
F 0.99 -2.94 -2.87
C 1.48 -0.84 -2.03
S 2.40 0.41 -1.92
H -0.90 0.61 2.81
H -0.62 2.37 2.66
H 0.61 1.21 2.09

Transition state (Å), 28.5 kcal/mol above it:
C 0.02 1.38 1.92
O -0.90 1.44 0.75
C -0.88 0.47 0.00
C -0.65 -0.66 -0.59
S -1.33 -2.24 -0.99
C 0.26 -2.00 -1.85
F 0.87 -2.92 -2.56
C 0.59 -0.76 -1.40
S 1.76 0.47 -1.36
H -0.20 0.48 2.48
H -0.19 2.28 2.48
H 1.02 1.37 1.50

Product (Å), at -3.8 kcal/mol:
C 0.07 1.80 1.74
O -0.81 1.13 0.84
C -0.24 0.18 0.11
C -0.61 -0.99 -0.44
S -1.56 -2.33 -1.13
C 0.10 -2.29 -1.90
F 0.53 -3.07 -2.86
C 0.58 -1.25 -1.21
S 1.45 0.21 -0.68
H 0.48 1.09 2.46
H -0.52 2.55 2.24
H 0.88 2.27 1.19

Bond lengths, start to saddle to product (Å; atoms in order): C3–S9 4.03, 2.97, 1.86; C4–C8 2.91, 1.49, 1.44